Computed reactions, easiest found (gas phase, no zero-point energy; products in contact; closed-shell steps only; from a machine-learned potential)

reaction, reaction energy, barrier (kcal/mol)
[O-]c1cccc(CCO)c1 >> OCCc1[c-]c(O)ccc1  30 ± 1  53 ± 1
[O-]c1cccc(CCO)c1 >> OCCc1cc[c-]c(O)c1  38 ± 1  57 ± 1
[O-]c1cccc(CCO)c1 >> O[CH-]Cc1cccc(O)c1  61 ± 1  96 ± 1
[O-]c1cccc(CCO)c1 >> OC[CH-]c1cccc(O)c1  28 ± 1  118 ± 1
[O-]c1cccc(CCO)c1 >> OCCc1c[c-]cc(O)c1  49 ± 1  149 ± 1
[O-]c1cccc(CCO)c1 >> OCCc1[c-]ccc(O)c1  41 ± 1  152 ± 2
[O-]c1cccc(CCl)c1 >> Oc1[c-]c(CCl)ccc1  35 ± 1  55 ± 1
[O-]c1cccc(CCl)c1 >> Oc1[c-]ccc(CCl)c1  38 ± 1  56 ± 1
[O-]c1cccc(CCl)c1 >> [O-]C1=C/C(=C\Cl)CC=C1  25 ± 1  76 ± 1
[O-]c1cccc(CCl)c1 >> Oc1c[c-]cc(CCl)c1  48 ± 1  145 ± 1
[O-]c1cccc(CCl)c1 >> Oc1cc[c-]c(CCl)c1  47 ± 1  149 ± 2
[O-]c1cccc(CCl)c1 >> [O-]/C=C1\C=CC=C1CCl  9 ± 1  150 ± 1
N#Cc1ccc(-c2cccc([O-])c2)cc1 >> N#Cc1ccc(-c2cc[c-]c(O)c2)cc1  37 ± 1  56 ± 1
N#Cc1ccc(-c2cccc([O-])c2)cc1 >> N#Cc1c[c-]c(-c2cccc(O)c2)cc1  39 ± 1  85 ± 1
CP(C)c1cccc([O-])c1 >> CP(C)c1[c-]c(O)ccc1  34 ± 1  54 ± 1
CP(C)c1cccc([O-])c1 >> CP(C)c1cc[c-]c(O)c1  38 ± 1  56 ± 1
CP(C)c1cccc([O-])c1 >> CP(C)c1[c-]ccc(O)c1  47 ± 1  146 ± 2
CP(C)c1cccc([O-])c1 >> CP(C)C1=CC=C/C1=C\[O-]  9 ± 1  147 ± 1
CC(=O)Nc1cccc([O-])c1 >> CC(=O)Nc1[c-]c(O)ccc1  29 ± 1  52 ± 1
CC(=O)Nc1cccc([O-])c1 >> C/C([O-])=N/C1=CC=CC(=O)C1  10 ± 1  57 ± 1
CC(=O)Nc1cccc([O-])c1 >> CC(=O)Nc1cc[c-]c(O)c1  40 ± 1  58 ± 1
CC(=O)Nc1cccc([O-])c1 >> CC(=O)C1C(=N)C=CC=C1[O-]  21 ± 1  64 ± 1
CC(=O)Nc1cccc([O-])c1 >> C.O=C=Nc1cccc([O-])c1  9 ± 1  84 ± 1
CC(=O)Nc1cccc([O-])c1 >> CC(=O)Nc1c[c-]cc(O)c1  48 ± 1  146 ± 1
[O-]c1cccc(B(O)O)c1 >> OB(O)c1[c-]c(O)ccc1  30 ± 1  52 ± 1
[O-]c1cccc(B(O)O)c1 >> OB(O)c1cc[c-]c(O)c1  37 ± 1  56 ± 1
[O-]c1cccc(B(O)O)c1 >> O=C1C=CC=[C-]C1B(O)O  46 ± 1  57 ± 1
[O-]c1cccc(B(O)O)c1 >> [O-]B(O)c1cccc(O)c1  7 ± 1  63 ± 1
[O-]c1cccc(B(O)O)c1 >> O=C1C=C(B([O-])O)C=CC1  20 ± 1  71 ± 1